Lowest calculated barriers found (gas phase, electronic energies; reactants and products apart; closed-shell steps only; from a machine-learned potential)

# CCC#CPN

| product | barrier (kcal/mol) | reaction energy (kcal/mol) | kind |
|---|---|---|---|
| CCC=C=PN | 49.5 ± 0.4 | -2.4 ± 0.4 | [1,3] hydrogen shift |
| CCC1=CP1N | 52.5 ± 0.4 | -2.1 ± 0.4 |  |
| CC=C=C=P.N | 54.2 ± 0.4 | 30.9 ± 0.4 | loss of ammonia |
| C/C=C\C#[PH]N | 73.0 ± 0.5 | 40.2 ± 0.4 | [1,2] hydrogen shift |
| C#CCC.N=P | 82.3 ± 0.4 | 38.4 ± 0.4 |  |
| C.C=C=C=PN | 90.5 ± 0.5 | 21.0 ± 0.4 | loss of methane |


# NOC(N)O

| product | barrier (kcal/mol) | reaction energy (kcal/mol) | kind |
|---|---|---|---|
| N=CO.[NH3+][O-] | 36.9 ± 0.3 | 36.9 ± 0.4 |  |
| N.NOC=O | 40.4 ± 0.4 | 0.9 ± 0.3 | loss of ammonia |
| N=CON.O | 52.7 ± 0.4 | 10.8 ± 0.3 | loss of water |
| N=CO.NO | 58.5 ± 0.4 | 12.3 ± 0.3 |  |
| NOC(N)=O.[H][H] | 75.5 ± 0.4 | 3.3 ± 0.3 | loss of hydrogen |


# CN1COC1(N)O

| product | barrier (kcal/mol) | reaction energy (kcal/mol) | kind |
|---|---|---|---|
| CN(CO)C(N)=O | 23.5 ± 0.5 | -32.5 ± 0.5 |  |
| C/N=C(/N)O.C=O | 32.4 ± 0.5 | 4.4 ± 0.5 | retro-[2+2] cycloaddition |
| CNCOC(N)=O | 32.8 ± 0.5 | -32.9 ± 0.5 |  |
| CN(CO)C(=N)O | 34.2 ± 0.5 | -16.7 ± 0.5 |  |
| C=NC.NC(=O)O | 35.8 ± 0.5 | -17.0 ± 0.5 | retro-[2+2] cycloaddition |
| CN1COC1=O.N | 41.1 ± 0.5 | -6.1 ± 0.5 | loss of ammonia |


# CC(N)(Cl)C(Cl)=C=O

| product | barrier (kcal/mol) | reaction energy (kcal/mol) | kind |
|---|---|---|---|
| C/C(N)=C(/Cl)C(=O)Cl | 11.2 ± 0.6 | -22.7 ± 0.6 | [1,3] shift of a group |
| CC(=N)C(Cl)=C=O.Cl | 18.1 ± 0.6 | 10.4 ± 0.6 | loss of hydrogen chloride |
| CC1(N)C(=O)C1(Cl)Cl | 45.9 ± 0.6 | 27.1 ± 0.6 |  |
| CC(=N)Cl.OC#CCl | 54.6 ± 0.6 | 50.6 ± 0.6 |  |
| C[C@]1(Cl)NC(=O)[C@H]1Cl | 63.1 ± 0.6 | -16.4 ± 0.6 |  |


# CP/C=C(/O)F.N=C1CCSS1

| product | barrier (kcal/mol) | reaction energy (kcal/mol) | kind |
|---|---|---|---|
| CCSSC#N.CPCC(=O)F | 71.5 ± 0.8 | -16.8 ± 0.8 |  |


# CC(O)C(C)(C)C(=O)S

| product | barrier (kcal/mol) | reaction energy (kcal/mol) | kind |
|---|---|---|---|
| CC(O)C(C)(C)C(O)=S | 31.0 ± 0.6 | 4.1 ± 0.6 | [1,3] hydrogen shift |
| C[C@H]1O[C@@](O)(S)C1(C)C | 54.7 ± 0.6 | 17.9 ± 0.6 |  |
| C=CO.CC(C)=C(O)S | 58.8 ± 0.6 | 40.8 ± 0.6 |  |
| C=CC(C)(C)C(=O)S.O | 70.6 ± 0.6 | 16.3 ± 0.6 | loss of water |
| CC(C)C(C)O.O=C=S | 73.0 ± 0.6 | -4.2 ± 0.6 |  |
| CC(C)C(=O)S.CC=O | 90.7 ± 0.6 | 15.1 ± 0.6 | loss of acetaldehyde |